Calculated barriers (electronic energies, gas phase; relative to separate molecules; closed-shell steps only)

C[C@H]1N=CCNN[C@@]1(N)Cl

| product | barrier (kcal/mol) | kind |
|---|---|---|
| CC1N=CCNNC1=[NH2+].[Cl-] | 8.0 ± 0.7 | dissociation |
| CC1N=CCNNC1=N.Cl | 18.3 ± 0.7 | loss of hydrogen chloride |
| CC1N=CCNN=C1N.Cl | 53.4 ± 0.7 | loss of hydrogen chloride |
| C[C@H]1[N-]C=CN[NH2+][C@@]1(N)Cl | 62.4 ± 0.7 | hydrogen shift |
| C=N.C[C@H]1N=CN[C@@]1(N)Cl | 69.6 ± 0.7 |  |
| C[C@H]1N[C@@H]2CN2N[C@@]1(N)Cl | 92.7 ± 0.7 |  |

C/C=N/OCN.C=N/N=C1\CO1

| product | barrier (kcal/mol) | kind |
|---|---|---|
| C/C=N/OCNC1(/N=N/C)CO1 | 55.9 ± 0.8 | addition |
| C/C=N/OCNC/N=N/C1CO1 | 62.7 ± 0.9 | addition |

C=C(N)C(N)=S.Cc1cncs1

| product | barrier (kcal/mol) | kind |
|---|---|---|
| C[C@]12C=N[C@H](C[C@]1(N)C(N)=S)S2 | 24.7 ± 0.8 | [4+2] cycloaddition |
| C=C1SC=N[C@H]1C[C@H](N)C(N)=S | 37.7 ± 0.8 | addition |

C[C@H]1[C@H](F)[C@@H]2O[C@H]12

| product | barrier (kcal/mol) | kind |
|---|---|---|
| C[C@@H]1[CH-][O+]=C[C@H]1F | 44.2 ± 2.1 | ring opening |
| C[C@H]1[C@H](F)[C@H]1C=O | 49.4 ± 0.5 |  |
| C/C=C/O/C=C/F | 51.5 ± 0.6 |  |
| CC1=C[C@@H](O)[C@H]1F | 64.8 ± 0.6 |  |
| CC1=C[C@@H]2O[C@H]12.F | 81.2 ± 0.5 | loss of hydrogen fluoride |